Calculated barriers (gas phase, no zero-point energy; closed-shell steps only; ±3 kJ/mol)

Reactions of C/C(SN1CN1)=C(\C)C(=O)O
  C/C(SNC=N)=C(\C)C(=O)O   barrier 178 kJ/mol
  CC(=S)C(C)(CN=N)C(=O)O   barrier 268 kJ/mol

---

Reactions of N[C@]12CCCC[C@H]1C2
  CC1CCCC=C1N   barrier 294 kJ/mol
  NC1=CCCCCC1   barrier 344 kJ/mol
  N=C1CCCCCC1   barrier 344 kJ/mol
  CCCCC1CC1=N   barrier 469 kJ/mol

---

Reactions of C[C@H]1[C@H](N)CO[C@]1(C)NO
  CN[C@]1(O)OC[C@@H](N)[C@@H]1C   barrier 297 kJ/mol
  C[C@H]1[C@H]([NH3+])[CH-]O[C@]1(C)NO   barrier 299 kJ/mol
  C.C[C@@H]1/C(=N\O)OC[C@H]1N   barrier 382 kJ/mol
  CCC(C)(NO)OCC=N   barrier 418 kJ/mol
  CO[C@](C)(NO)[C@@H](C)C=N   barrier 431 kJ/mol

---

Reactions of CSC(C)(CCCl)/C(C)=C\N
  C/C(C=N)=C(\C)CCCl.CS   barrier 149 kJ/mol
  CCCl.CS/C(C)=C(\C)C=N   barrier 274 kJ/mol
  C=CC(C)(SC)/C(C)=C\N.Cl   barrier 285 kJ/mol
  C=CCl.CS/C(C)=C(\C)CN   barrier 296 kJ/mol
  CS[C@](C)(CCCl)[C@H](C)C=N   barrier 315 kJ/mol